Lowest calculated barriers found (gas phase, electronic energies; products apart; machine-learned potential)

Reactant: N[C@@]1(S)C[C@@H](/C(Cl)=C\O)CO1
Product: N=C1CC(/C(Cl)=C\O)CO1.S
Barrier: 32.3 ± 0.8 kcal/mol
Reaction energy: 9.0 ± 0.8 kcal/mol

Reactant: N[C@@]1(S)C[C@@H](/C(Cl)=C\O)CO1
Product: [NH3+][C@@]1([S-])C[C@@H](/C(Cl)=C\O)CO1
Barrier: 36.7 ± 0.8 kcal/mol
Reaction energy: 21.3 ± 0.8 kcal/mol

Reactant: N[C@@]1(S)C[C@@H](/C(Cl)=C\O)CO1
Product: N=C(S)CC(CO)/C(Cl)=C\O
Barrier: 57.0 ± 0.8 kcal/mol
Reaction energy: 4.5 ± 0.8 kcal/mol

* * *

Reactant: [O-]OC=[SH+]
Product: SC1OO1
Barrier: 11.1 ± 0.3 kcal/mol
Reaction energy: -26.1 ± 0.3 kcal/mol

* * *

Reactant: C[C@@]12CN[C@]1(F)N2
Product: CC1=[NH+][C-](F)NC1
Barrier: 36.6 ± 2.1 kcal/mol
Reaction energy: 7.1 ± 0.5 kcal/mol

Reactant: C[C@@]12CN[C@]1(F)N2
Product: CC1(F)CNC1=N
Barrier: 55.7 ± 2.1 kcal/mol
Reaction energy: -28.2 ± 0.5 kcal/mol

Reactant: C[C@@]12CN[C@]1(F)N2
Product: CC1(CN)N=C1F
Barrier: 56.5 ± 0.5 kcal/mol
Reaction energy: -0.9 ± 0.5 kcal/mol

Reactant: C[C@@]12CN[C@]1(F)N2
Product: C=C1CNC1(N)F
Barrier: 63.5 ± 0.5 kcal/mol
Reaction energy: -17.6 ± 0.5 kcal/mol

Reactant: C[C@@]12CN[C@]1(F)N2
Product: CC1(N)CN=C1F
Barrier: 63.9 ± 0.5 kcal/mol
Reaction energy: -21.2 ± 0.5 kcal/mol